Computed activation energies (electronic energies, gas phase; relative to separate molecules)

{
  "reactant": "BNC(=C)C.S=C=C1OCO1",
  "reactions_kcal_mol": [
    {
      "product": "B/[NH+]=C(\\C)CC([S-])=C1OCO1",
      "barrier": 0.8,
      "error": 2.1,
      "type": "addition"
    },
    {
      "product": "BN=C(C)CSC=C1OCO1",
      "barrier": 11.9,
      "error": 2.2,
      "type": "addition"
    },
    {
      "product": "BNC(=C)CSC=C1OCO1",
      "barrier": 12.6,
      "error": 2.1,
      "type": "addition"
    }
  ]
}

* * *

{
  "reactant": "CC#CC=O.CN",
  "reactions_kcal_mol": [
    {
      "product": "C[NH2+]C(C)=C=C[O-]",
      "barrier": 19.6,
      "error": 0.5,
      "type": "addition"
    },
    {
      "product": "CC#CC(O)NC",
      "barrier": 25.8,
      "error": 0.5,
      "type": "addition"
    },
    {
      "product": "C/C(=C/C=O)CN",
      "barrier": 60.3,
      "error": 0.5,
      "type": "addition"
    },
    {
      "product": "CC(=C=CO)CN",
      "barrier": 67.5,
      "error": 0.5,
      "type": "addition"
    }
  ]
}

* * *

{
  "reactant": "BC1CC=C=C(O)O1",
  "reactions_kcal_mol": [
    {
      "product": "BC1CC=CC(=O)O1",
      "barrier": 15.4,
      "error": 0.6,
      "type": "[1,3] hydrogen shift"
    },
    {
      "product": "BC(O)CC=C=C=O",
      "barrier": 44.0,
      "error": 0.6
    }
  ]
}

* * *

{
  "reactant": "N=C1[C@@H]2N[C@H]12",
  "reactions_kcal_mol": [
    {
      "product": "N=C1C=[NH+][CH-]1",
      "barrier": 28.0,
      "error": 2.1,
      "type": "ring opening"
    },
    {
      "product": "N=C=CC=N",
      "barrier": 28.3,
      "error": 0.4
    },
    {
      "product": "N=C1[C]NC1",
      "barrier": 56.1,
      "error": 0.4
    },
    {
      "product": "NC1=C2NC12",
      "barrier": 79.4,
      "error": 0.4,
      "type": "[1,3] hydrogen shift"
    }
  ]
}